Calculated reactions (electronic energies, gas phase; relative to separate molecules; ±0.8 kcal/mol)

C1=COC([SH:1])C1.C[n+]1scc[c-:2]1>>CN1SC=C[C@H:2]1[S:1][C@H]1CC=CO1
broken S1-H3; formed S1-C2, H3-C2
ΔE = -28.9 kcal/mol   barrier 2.1 kcal/mol

C[n+]1scc[c-:3]1.SC1C[CH:1]=[CH:2]O1>>CN1SC=C[C@@:3]12[C@H:1]1C[C@H](S)O[C@H:2]12
formed C1-C3, C2-C3
ΔE = -23.0 kcal/mol   barrier 16.6 kcal/mol

C[n+]1scc[c-:2]1.SC1OC=C[CH2:1]1>>CN1SC=C[C@H:2]1[C@@H:1]1C=CO[C@H]1S
broken C1-H3; formed C1-C2, H3-C2
ΔE = -34.3 kcal/mol   barrier 24.3 kcal/mol